[R]COP(=O)(OC)OC: calculated barriers against R (electronic energies, gas phase; closed-shell steps only; lowest routes found; ±0.8 kcal/mol)

R = methoxycarbonyl: COC(=O)COP(=O)(OC)OC → COC(=O)COP1(O)(OC)CO1

R,barrier / kcal/mol,reaction energy / kcal/mol
carbamoyl,68,47
isopropyl,68,49
H,68,49
dimethylphosphino,68,50
allyl,69,49
bromo,69,45
methoxycarbonyl,69,52
methoxymethyl,71,50
mercapto,71,50
hydroxymethyl,72,51